[4+2] cycloaddition: 6 computed examples (gas phase, electronic energies; relative to separate molecules; from a machine-learned potential, ±0.8 kcal/mol)

reaction energy, barrier in kcal/mol
O=N/C(S)=C/F.OCC1C=C1S>>OC[C@@H]1[C@H]2[C@H](F)C(S)=NO[C@]21S  -64.5  14.6
C=C(Cl)CCl.NOC1=CC1=O>>NO[C@@]12C=C1O[C@@](Cl)(CCl)C2  8.0  33.4
C#CC#CC=S.CC(O)/C=C/N>>C#CC1=C=CS[C@@H](N)[C@@H]1[C@@H](C)O  -18.6  18.4
C/N=C(\O)C12[CH-][S+]1O2.C=C1[SiH2]C1O>>CN1CC2([SiH2]C2O)C2[S+]3OC23[C-]1O  -29.9  20.6
C#C/N=C/S.CN(C=O)C=O>>CN(C=O)[C@@H]1C=C=N[C@H](S)O1  11.6  29.5
C=C(Cl)CCl.NOC1=CC1=O>>NOC1=C2O[C@@](Cl)(CCl)C[C@@H]12  7.6  34.1